Easiest reactions found, calculated (gas phase, no zero-point energy; reactants and products apart; closed-shell steps only; from a machine-learned potential, ±0.6 kcal/mol)

product, reaction energy, barrier (kcal/mol)

Reactions of C=C(N)C(C)(Br)C(=O)CN
C[C@@]1(Br)C(=N)C[C@@]1(O)CN	+9	57
CC(=N)C(C)(Br)C(=O)CN	-3	65  ([1,3] hydrogen shift)
C=C(N)C(=C)Br.NCC=O	+30	83
C=C1NC(=O)C1(C)Br.CN	+17	92  (loss of methylamine)


Reactions of CCC(=S)C(C)(C)OC
C=O.CCC(S)=C(C)C	+13	43  (loss of formaldehyde)
C/C=C(\S)C(C)(C)OC	+3	64  ([1,3] hydrogen shift)
C=C(C)C(=S)CC.CO	+15	65  (loss of methanol)
C=C(C)OC.CCC=S	+22	74


Reactions of C=CCC1(NC)CCCO1
C/N=C1\CCCO1.C=CC	+12	49  (loss of propene)
C=CC/C(CCCO)=N\C	+8	51
C=C/C=C(/CCCO)NC	+9	53
C=CC/C(=N\C)OCCC	+4	86
C[C@@H]1C[C@]2(CCCO2)N1C	0	90
C[C@@H]1CN[C@]2(CCCO2)C1	-20	95


Reactions of C=C1C[C@@H]2N[C@]2(C)O[C@H]1SC
C=C1CC(=N)[C@H](C)O[C@H]1SC	-14	61
C=C(C[C@@H]1N=C1C)[C@@H](O)SC	+18	64
C=C1C=C[C@](C)(N)O[C@H]1SC	-16	67
C=C1N[C@H]1CC(=C)[C@@H](O)SC	+25	76
C=C1NCCC(=C)C(SC)O1	-3	79


Reactions of CC#CC(F)(CC)CN
CC#C/C(=C/C)CN.F	+13	61  (loss of hydrogen fluoride)
CCC(=C=C(C)F)CN	+5	63  ([1,3] shift of a group)
C=C=C=C(CC)CN.F	+25	68  (loss of hydrogen fluoride)
C/C=C1/NCC1(F)CC	-5	77
CCC1(F)C=C(C)NC1	-29	84


Reactions of COCOC(C)=N
COCNC(C)=O	-16	48  ([1,3] shift of a group)
CC#N.COCO	+8	64
C=C(N)OCOC	+12	72  ([1,3] hydrogen shift)
C=O.CNC(C)=O	-2	75  (loss of formaldehyde)
CC1(N)COCO1	-7	81
C=C=N.COCO	+36	81
C=O.COC(C)=N	+14	85  (loss of formaldehyde)
C.COCOC#N	+24	108  (loss of methane)


Reactions of CC(=N)OCC(N)=O
CC(=[NH2+])O/C=C(/N)[O-]	+39	41  ([1,4] hydrogen shift)
CC(=N)OCC(=N)O	+12	50  ([1,3] hydrogen shift)
C=C1NC(N)(O)CO1	+21	59
CC(=N)OC=C=O.N	+50	78  (loss of ammonia)
C=C=N.NC(=O)CO	+37	85
C.N#COCC(N)=O	+28	107  (loss of methane)


Reactions of Cl[C@@H]1NC[C@H]1Br.NC(=C=O)CO
N[C@]([C]O)(CO)N1C[C@@H](Br)[C@@H]1Cl	+16	35  (addition)
N[C@@](C=O)(CO)[C@H]1N[C@@H](Cl)[C@@H]1Br	-34	46  (addition)